[R]CC(=O)F with hydrogen sulfide: calculated barriers for 8 substituents R (gas phase, electronic energies; reactants and products apart; lowest routes found; machine-learned potential, ±0.6 kcal/mol)

R = methylsulfonyl: CS(=O)(=O)CC(=O)F.S → CS(=O)(=O)CC(=O)S.F

| R | barrier (kcal/mol) | reaction energy (kcal/mol) |
|---|---|---|
| hydroxy | 35 | 0 |
| dihydroxyboryl | 37 | 0 |
| 4-pyridyl | 38 | 0 |
| methoxymethyl | 38 | 1 |
| dimethylamino | 39 | -2 |
| carboxymethyl | 40 | 1 |
| trifluoromethyl | 44 | 0 |
| methylsulfonyl | 46 | -2 |